Addition, calculated (electronic energies, gas phase; relative to separate molecules; closed-shell steps only)

barrier, reaction energy in kcal/mol
CBC.N#CC1CO1>>CB(C)/N=C\C1CO1  9.8 ± 0.6  -40.5 ± 0.6
CNCSN=O.O=Cc1ccon1>>CN(CSN=O)C(O)c1ccon1  27.0 ± 0.9  -13.2 ± 0.9
C=[N+](C)[O-].CC#CC1CO1>>CC#CC1(CN(C)O)CO1  38.4 ± 0.7  -25.1 ± 0.7
C1=CCC=C1.c1coc(C2CO2)c1>>C1=C[C@H](c2ccoc2[C@H]2CO2)CC1  46.8 ± 0.6  -20.5 ± 0.5
BO.Nc1ccc(C2CO2)cc1>>N[C@@]1(BO)C=C[C@@H]([C@H]2CO2)C=C1  48.9 ± 0.9  6.2 ± 0.9
CC#CC1CO1.S>>C/C(S)=C\C1CO1  54.0 ± 0.5  -31.8 ± 0.5
C1=CCC=C1.C[Si](C)(C)C1CO1>>C[Si](C)(C)[C@H]1O[C@@H]1[C@@H]1C=CCC1  54.4 ± 0.8  -23.4 ± 0.8
C#CCC1CO1.O>>O/C=C/CC1CO1  55.8 ± 0.3  -27.2 ± 0.3
C=C=C(F)CC.O[C@H]1S[C@@H]2CN12>>C=C(O[C@H]1S[C@@H]2CN21)[C@@H](F)CC  59.4 ± 0.9  -31.9 ± 0.8
O.c1coc(C2CO2)c1>>O[C@H]1CC=C([C@H]2CO2)O1  61.6 ± 0.4  -2.4 ± 0.4
C1O[C@H]1[C@@H]1CO1.c1ccoc1>>C1=C[C@H]([C@]2([C@@H]3CO3)CO2)OC1  62.9 ± 0.4  -7.2 ± 0.5
C=C/C=C\OC.OCCC1CO1>>C/C=C\[C@H](OC)[C@]1(CCO)CO1  63.0 ± 0.5  -21.6 ± 0.5
C=P.NCC1CO1>>CPC1(CN)CO1  70.4 ± 0.5  -28.3 ± 0.5
C=C(C)P(C)Br.CC(O)PN>>C[C@H](C[C@@](C)(O)PN)P(C)Br  78.2 ± 0.8  -21.4 ± 0.8
C1CC(C2CO2)C1.C=CO>>C[C@H](O)[C@H]1CC[C@H]1[C@H]1CO1  90.4 ± 0.4  -22.8 ± 0.4